Calculated reactions and barriers (gas phase, electronic energies; reactants and products apart; closed-shell steps only; from a machine-learned potential)

reactant: C[SiH2:1]/[N:2]=[C:3]1/C(=O)C[O:4]1
product: C[SiH2:1][O:4]CC(=O)[C:3]#[N:2]
bonds: broken Si1–N2, C3–O4; formed Si1–O4
reaction energy: -19 ± 1 kcal/mol
barrier: 43 ± 1 kcal/mol

reactant: C[SiH2]/N=[C:1]1\[O:2][CH2:3][C:4]1=O
product: C[SiH2][N+]#[C-:1].O=[CH:4][CH:3]=[O:2]
bonds: broken C1–O2, C1–C4, C3–H5; formed C4–H5
reaction energy: +15 ± 1 kcal/mol
barrier: 62 ± 1 kcal/mol

* * *

reactant: N#Cc1ccc(CNC(=O)[CH:2]([NH2:1])[CH2:3]C#[N:4])cc1
product: C(=[CH2:3])=[NH:4].N#Cc1ccc(CNC(=O)[CH:2]=[NH:1])cc1
bonds: broken N1–H5, C2–C3; formed N4–H5
reaction energy: +50 ± 1 kcal/mol
barrier: 57 ± 1 kcal/mol

* * *

reactant: NC(=O)CNC(=O)[CH:2]([NH2:1])[OH:3]
product: NC(=O)CNC(=O)[CH:2]=[O:3].[NH3:1]
bonds: broken N1–C2, O3–H4; formed N1–H4
reaction energy: +17 ± 1 kcal/mol
barrier: 40 ± 1 kcal/mol

reactant: NC(O)C(=O)NCC([NH2:1])=[O:2]
product: NC(O)C(=O)NCC(=[NH:1])[OH:2]
bonds: broken N1–H3; formed O2–H3
reaction energy: +13 ± 1 kcal/mol
barrier: 49 ± 1 kcal/mol

reactant: NC(=O)CNC(=O)[CH:2]([NH2:1])[OH:3]
product: NC(=O)CNC(=O)[CH:2]=[NH:1].[OH2:3]
bonds: broken N1–H4, C2–O3; formed O3–H4
reaction energy: +16 ± 1 kcal/mol
barrier: 61 ± 1 kcal/mol

reactant: NC([CH2:1]NC(=O)C(N)O)=[O:2]
product: N/C(=[CH:1]\NC(=O)C(N)O)[OH:2]
bonds: broken C1–H3; formed O2–H3
reaction energy: +23 ± 1 kcal/mol
barrier: 62 ± 1 kcal/mol

* * *

reactant: Br[C@@H:3]1CNO[C@H:2]1[F:1]
product: Br[C:3]1=[CH:2]ONC1.[FH:1]
bonds: broken F1–C2, C3–H4; formed F1–H4
reaction energy: +22 ± 1 kcal/mol
barrier: 63 ± 1 kcal/mol

* * *

reactant: CCC([SiH3])(NC)/C(C)=[N:1]/[OH:2]
product: CCC([SiH3])(NC)/C(C)=[NH+:1]/[O-:2]
bonds: broken O2–H3; formed N1–H3
reaction energy: +11 ± 1 kcal/mol
barrier: 57 ± 1 kcal/mol

reactant: CN[C:3]([SiH3])(/C(C)=[N:4]/O)[CH2:2][CH3:1]
product: CN/[C:3]([SiH3])=C(/C)[NH:4]O.[CH2:1]=[CH2:2]
bonds: broken C1–H5, C2–C3; formed N4–H5
reaction energy: +36 ± 1 kcal/mol
barrier: 63 ± 1 kcal/mol

reactant: CCC([SiH3])([NH:1]C)/[C:2](C)=[N:3]/O
product: CC[C@]1([SiH3])[N:1](C)[C@@:2]1(C)[NH:3]O
bonds: broken N1–H4; formed N1–C2, N3–H4
reaction energy: +21 ± 1 kcal/mol
barrier: 68 ± 2 kcal/mol

reactant: CCC([SiH3])(NC)/C([CH3:1])=[N:2]/[OH:3]
product: CCC([SiH3])(NC)C1=[N:2][CH2:1]1.[OH2:3]
bonds: broken C1–H4, N2–O3; formed C1–N2, O3–H4
reaction energy: +12 ± 1 kcal/mol
barrier: 74 ± 2 kcal/mol

reactant: C/C(=N\O)[C:2]([SiH3])([CH2:1]C)[NH:3]C
product: CC(=N\O)/[C:2]([SiH3])=[N:3]\C.C[CH3:1]
bonds: broken C1–C2, N3–H4; formed C1–H4
reaction energy: +18 ± 1 kcal/mol
barrier: 105 ± 1 kcal/mol

* * *

reactant: CC1=C(Br)[CH2:1][CH:2]1SN
product: C/C(C(Br)=[CH2:1])=[CH:2]\SN
bonds: broken C1–C2
reaction energy: -3 ± 1 kcal/mol
barrier: 31 ± 1 kcal/mol

reactant: CC1=C(Br)[CH2:1][CH:2]1SN
product: C/C(C(Br)=[CH2:1])=[CH:2]/SN
bonds: broken C1–C2
reaction energy: -3 ± 1 kcal/mol
barrier: 37 ± 1 kcal/mol

reactant: CC1=[C:1](Br)C[CH:2]1[S:3][NH2:4]
product: CC1=[CH:2]C[CH:1]1Br.[S:3]=[NH:4]
bonds: broken C2–S3, N4–H5; formed C1–H5
reaction energy: +42 ± 2 kcal/mol
barrier: 48 ± 1 kcal/mol

* * *

reactant: NC(C(=O)[NH:1][CH2:2][Cl:3])c1cccs1
product: NC(C(=O)[N:1]=[CH2:2])c1cccs1.[ClH:3]
bonds: broken N1–H4, C2–Cl3; formed Cl3–H4
reaction energy: +30 ± 1 kcal/mol
barrier: 42 ± 1 kcal/mol

reactant: NC(C(=[O:1])[NH:2]CCl)c1cccs1
product: NC(/C([OH:1])=[N:2]\CCl)c1cccs1
bonds: broken N2–H3; formed O1–H3
reaction energy: +17 ± 1 kcal/mol
barrier: 50 ± 1 kcal/mol

reactant: NC(C(=O)[NH:1]CCl)[c:2]1scc[cH:3]1
product: N[C@@H]1C(=O)[N:1](CCl)[C@H:3]2C=CS[C@H:2]12
bonds: broken N1–H4; formed N1–C3, C2–H4
reaction energy: +21 ± 1 kcal/mol
barrier: 79 ± 1 kcal/mol

reactant: N[CH:1](c1cccs1)[C:2](=O)[NH:3]CCl
product: N[CH2:1]c1cccs1.O=[C:2]=[N:3]CCl
bonds: broken C1–C2, N3–H4; formed C1–H4
reaction energy: +24 ± 1 kcal/mol
barrier: 101 ± 1 kcal/mol

* * *

reactant: C[C@H]1[C@H:1](C)N=C[C@@:2]1(N)[CH3:3]
product: CC1[C:1](C)=NC=[C:2]1N.[CH4:3]
bonds: broken C1–H4, C2–C3; formed C3–H4
reaction energy: +12 ± 1 kcal/mol
barrier: 69 ± 1 kcal/mol

reactant: C[C@@H]1N=C[C@:1](C)([NH2:2])[C@H:3]1C
product: CC1N=C[C:1](C)=[C:3]1C.[NH3:2]
bonds: broken C1–N2, C3–H4; formed N2–H4
reaction energy: +6 ± 1 kcal/mol
barrier: 72 ± 1 kcal/mol

reactant: C[C@@H]1N=C[C@:1](C)([NH2:2])[C@H:3]1C
product: CC(/N=C\[C:1](C)=[NH:2])[CH2:3]C
bonds: broken C1–C3, N2–H4; formed C3–H4
reaction energy: +16 ± 1 kcal/mol
barrier: 98 ± 1 kcal/mol

* * *

reactant: CO[C@@H](C)[C@H](C)[C@H:1]([NH2:2])[OH:3]
product: CO[C@@H](C)[C@H](C)[CH:1]=[O:3].[NH3:2]
bonds: broken C1–N2, O3–H4; formed N2–H4
reaction energy: +12 ± 1 kcal/mol
barrier: 43 ± 1 kcal/mol

reactant: CO[C@@H](C)[C@H](C)[C@H:1]([NH2:2])[OH:3]
product: CO[C@@H](C)[C@H](C)[CH:1]=[NH:2].[OH2:3]
bonds: broken C1–O3, N2–H4; formed O3–H4
reaction energy: +14 ± 1 kcal/mol
barrier: 57 ± 1 kcal/mol

reactant: CO[C@@H](C)[C@H:1](C)[C@H:2](N)[OH:3]
product: COC(C)[CH2:1]C.N[CH:2]=[O:3]
bonds: broken C1–C2, O3–H4; formed C1–H4
reaction energy: +2 ± 1 kcal/mol
barrier: 83 ± 1 kcal/mol

* * *

reactant: CP(C)C[NH:2]C(CN)=[O:1]
product: CP(C)C/[N:2]=C(\CN)[OH:1]
bonds: broken N2–H3; formed O1–H3
reaction energy: +18 ± 1 kcal/mol
barrier: 54 ± 1 kcal/mol

reactant: C[P:3](C)C[NH:2]C(CN)=[O:1]
product: C[PH:3]1(C)C[N:2]=C(CN)[O:1]1
bonds: broken N2–H4; formed O1–P3, P3–H4
reaction energy: +18 ± 1 kcal/mol
barrier: 54 ± 1 kcal/mol

reactant: CP(C)CN[C:2](C[NH2:1])=[O:3]
product: CP(C)CN[C:2]1([OH:3])C[NH:1]1
bonds: broken N1–H4; formed N1–C2, O3–H4
reaction energy: +39 ± 1 kcal/mol
barrier: 64 ± 1 kcal/mol

reactant: CP(CN[C:1](CN)=[O:2])[CH3:3]
product: CP1CN[C:1](CN)([OH:2])[CH2:3]1
bonds: broken C3–H4; formed C1–C3, O2–H4
reaction energy: +8 ± 1 kcal/mol
barrier: 69 ± 1 kcal/mol

reactant: CP(C)CNC([CH2:1]N)=[O:2]
product: CP(C)CN/C(=[CH:1]\N)[OH:2]
bonds: broken C1–H3; formed O2–H3
reaction energy: +27 ± 1 kcal/mol
barrier: 71 ± 1 kcal/mol

reactant: CP(C)C[NH:3][C:2](=O)[CH2:1]N
product: CP(C)C[N:3]=[C:2]=O.N[CH3:1]
bonds: broken C1–C2, N3–H4; formed C1–H4
reaction energy: +22 ± 1 kcal/mol
barrier: 106 ± 1 kcal/mol

* * *

reactant: B/[C:2](O)=C/C=[CH2:3].NNCC[NH2:1]
product: B[CH:2](O)/C=C/[CH2:3][NH:1]CCNN
bonds: broken N1–H4; formed N1–C3, H4–C2
reaction energy: 0 ± 1 kcal/mol
barrier: 59 ± 1 kcal/mol

* * *

reactant: N[C@@:1]12CC(=C=O)[C@:2]1([Br:3])[O:4]2
product: N[C:1]1([Br:3])CC(=C=O)[C:2]1=[O:4]
bonds: broken C1–O4, C2–Br3; formed C1–Br3
reaction energy: -38 ± 1 kcal/mol
barrier: 8 ± 1 kcal/mol

reactant: N[C@@]12CC(=[C:1]=O)[C@:2]1(Br)[O:3]2
product: NC12CC(=[C:2]1Br)[C:1](=O)[O:3]2
bonds: broken C2–O3; formed C1–O3
reaction energy: +30 ± 2 kcal/mol
barrier: 51 ± 1 kcal/mol